Easiest reactions found, calculated (electronic energies, gas phase; reactants and products apart; closed-shell steps only)

product, barrier, reaction energy (kJ/mol)

**CCC/C(C)=C\OCC(C)N**
CCC[C@@]1(C)[CH-][OH+]C[C@@H](C)N1	333 ± 3	301 ± 3
C.CCC/C(C)=C\OCC=N	365 ± 9	79 ± 3

**C=C(C)P(C)Br.FCNC[SiH3]**
CP(Br)C(C)(CF)CNC[SiH3]	232 ± 3	-61 ± 3